Computed reactions and their energies (gas phase, no zero-point energy; reactants and products apart; closed-shell steps only; from a machine-learned potential)

**C1=C2CCCC1O2**

| product | reaction energy (kcal/mol) |
|---|---|
| O=C1C=CCCC1 | -71.9 ± 0.3 |
| C=C.C=C1C=CO1 | 7.5 ± 0.3 |

**C[SiH2]C1SS1**

| product | reaction energy (kcal/mol) |
|---|---|
| C[SiH2]SC=S | -13.7 ± 0.4 |

**C=C/C=C/[SiH3].NC1=NN1CO**

| product | reaction energy (kcal/mol) |
|---|---|
| N[C@@]12[C@@H]([SiH3])C=CCN1N2CO | -42.2 ± 0.8 |
| C=C=C[C@@H]([SiH3])N1[C@H](N)N1CO | -5.5 ± 0.8 |

**C/C=C\CON(O)CC**

| product | reaction energy (kcal/mol) |
|---|---|
| C/C=C\CO.CCN=O | -4.5 ± 0.6 |
| C/C=C\CO/N=C/C.O | -24.5 ± 0.6 |
| C/C=C\CO/N=C\C.O | -24.2 ± 0.6 |